Isomers, calculated energies in kcal/mol (gas phase, no zero-point energy; best shapes found; ±0.6 kcal/mol)

| isomer | energy |
|---|---|
| CCB1[C@@H](C)[C@H](F)[C@H]1N | 0.0 |
| C/C=C(\F)C(N)BCC | 3.5 |
| C=C[C@H](F)[C@@H](N)BCC | 8.3 |
| CC[BH-](C=[NH2+])/C(C)=C/F | 10.7 |
| CC/B=C(\N)C(F)CC | 21.2 |